Computed reactions, easiest found (electronic energies, gas phase; reactants and products apart; closed-shell steps only)

reactant: CC(=O)C(O)P.COC=C=O
product: CO[C@@H](C=O)P[C@@H](O)C(C)=O
barrier: 30.2 ± 0.8 kcal/mol
reaction energy: -36.1 ± 0.8 kcal/mol

reactant: CC(=O)C(O)P.COC=C=O
product: C=C(OC(=O)COC)C(O)P
barrier: 34.6 ± 0.8 kcal/mol
reaction energy: -28.6 ± 0.8 kcal/mol

* * *

reactant: C[Si](C)(Cl)CCF
product: C=C.C[Si](C)(F)Cl
barrier: 39.2 ± 0.5 kcal/mol
reaction energy: -20.7 ± 0.5 kcal/mol

reactant: C[Si](C)(Cl)CCF
product: C=C[Si](C)(C)Cl.F
barrier: 59.2 ± 0.5 kcal/mol
reaction energy: 14.0 ± 0.5 kcal/mol

reactant: C[Si](C)(Cl)CCF
product: C=C.C=[Si](C)Cl.F
barrier: 78.4 ± 0.5 kcal/mol
reaction energy: 72.1 ± 0.5 kcal/mol

reactant: C[Si](C)(Cl)CCF
product: C=[Si](C)CCF.Cl
barrier: 82.3 ± 0.5 kcal/mol
reaction energy: 81.3 ± 0.5 kcal/mol

reactant: C[Si](C)(Cl)CCF
product: C[SiH](C)C(Cl)CF
barrier: 94.7 ± 0.5 kcal/mol
reaction energy: 43.0 ± 0.5 kcal/mol

reactant: C[Si](C)(Cl)CCF
product: C[SiH](CCl)CCF
barrier: 101.8 ± 0.5 kcal/mol
reaction energy: 45.4 ± 0.5 kcal/mol

* * *

reactant: O=C(O)C/C(S)=N\O
product: O=C(O)CC(=S)NO
barrier: 32.9 ± 0.6 kcal/mol
reaction energy: -7.5 ± 0.6 kcal/mol

reactant: O=C(O)C/C(S)=N\O
product: O/N=C1\CC(O)(O)S1
barrier: 39.5 ± 0.6 kcal/mol
reaction energy: 19.8 ± 0.6 kcal/mol

reactant: O=C(O)C/C(S)=N\O
product: OC1(O)CC(S)=NO1
barrier: 40.3 ± 0.6 kcal/mol
reaction energy: 5.6 ± 0.6 kcal/mol

reactant: O=C(O)C/C(S)=N\O
product: C=C(S)NO.O=C=O
barrier: 45.2 ± 0.6 kcal/mol
reaction energy: 6.4 ± 0.6 kcal/mol

reactant: O=C(O)C/C(S)=N\O
product: C/C(S)=N\O.O=C=O
barrier: 73.3 ± 0.6 kcal/mol
reaction energy: -8.3 ± 0.6 kcal/mol

reactant: O=C(O)C/C(S)=N\O
product: C=C(S)N=O.O=CO
barrier: 76.5 ± 0.6 kcal/mol
reaction energy: 39.7 ± 0.6 kcal/mol

reactant: O=C(O)C/C(S)=N\O
product: CC(=O)O.ON=C=S
barrier: 88.6 ± 0.6 kcal/mol
reaction energy: 21.0 ± 0.6 kcal/mol

* * *

reactant: N#CCC/C(C#N)=N\O
product: N#CCC/C(C#N)=[NH+]\[O-]
barrier: 57.1 ± 0.6 kcal/mol
reaction energy: 7.7 ± 0.6 kcal/mol

reactant: N#CCC/C(C#N)=N\O
product: C=CC#N.N=C=C=NO
barrier: 78.4 ± 0.6 kcal/mol
reaction energy: 70.1 ± 0.6 kcal/mol

reactant: N#CCC/C(C#N)=N\O
product: N#C/C(CC=C=N)=N/O
barrier: 92.9 ± 0.6 kcal/mol
reaction energy: 25.6 ± 0.6 kcal/mol

* * *

reactant: O=C(Cl)C1(Cl)CO1
product: O=C(Cl)CCl.[C-]#[O+]
barrier: 42.4 ± 0.5 kcal/mol
reaction energy: -25.1 ± 0.5 kcal/mol

reactant: O=C(Cl)C1(Cl)CO1
product: O=C(Cl)C(=O)CCl
barrier: 44.8 ± 0.5 kcal/mol
reaction energy: -22.3 ± 0.5 kcal/mol

reactant: O=C(Cl)C1(Cl)CO1
product: ClC1(Cl)OC12CO2
barrier: 57.9 ± 0.5 kcal/mol
reaction energy: 34.5 ± 0.5 kcal/mol

reactant: O=C(Cl)C1(Cl)CO1
product: O=C1OCC1(Cl)Cl
barrier: 60.0 ± 0.5 kcal/mol
reaction energy: -14.9 ± 0.5 kcal/mol

reactant: O=C(Cl)C1(Cl)CO1
product: Cl[C@@]12OC[C@]1(Cl)O2
barrier: 66.1 ± 0.5 kcal/mol
reaction energy: 30.6 ± 0.5 kcal/mol

* * *

reactant: CC(C)(O)C#COCN
product: C=N.CC(C)(O)C=C=O
barrier: 19.9 ± 0.6 kcal/mol
reaction energy: -10.5 ± 0.7 kcal/mol

reactant: CC(C)(O)C#COCN
product: C=C(C)C#COCN.O
barrier: 68.9 ± 0.6 kcal/mol
reaction energy: 11.9 ± 0.6 kcal/mol

reactant: CC(C)(O)C#COCN
product: C#COCN.CC(C)=O
barrier: 73.5 ± 0.6 kcal/mol
reaction energy: 11.4 ± 0.6 kcal/mol

reactant: CC(C)(O)C#COCN
product: CC1(C)O/C1=C/OCN
barrier: 79.7 ± 0.7 kcal/mol
reaction energy: -0.2 ± 0.6 kcal/mol

reactant: CC(C)(O)C#COCN
product: C.CC(=O)C#COCN
barrier: 89.6 ± 0.7 kcal/mol
reaction energy: 6.0 ± 0.6 kcal/mol

* * *

reactant: COC(N)N(C)N(C)C(=S)Br
product: C/N=C(/S)Br.C=NC(N)OC
barrier: 42.8 ± 0.8 kcal/mol
reaction energy: 4.1 ± 0.8 kcal/mol

reactant: COC(N)N(C)N(C)C(=S)Br
product: CN(C=N)N(C)C(=S)Br.CO
barrier: 47.2 ± 0.8 kcal/mol
reaction energy: 12.3 ± 0.8 kcal/mol

reactant: COC(N)N(C)N(C)C(=S)Br
product: C/N=C(\S)Br.C=NC(N)OC
barrier: 52.8 ± 0.8 kcal/mol
reaction energy: 7.0 ± 0.8 kcal/mol

* * *

reactant: CSC(O)(O)OC=N
product: CSC(=O)O.NC=O
barrier: 10.3 ± 0.6 kcal/mol
reaction energy: -20.8 ± 0.6 kcal/mol

reactant: CSC(O)(O)OC=N
product: CS.N=COC(=O)O
barrier: 47.1 ± 0.6 kcal/mol
reaction energy: -1.6 ± 0.6 kcal/mol

* * *

reactant: CC(S)(Cl)N=O.ClC1=CCN=N1
product: C[C@@](S)(Cl)N([O-])[C@H]1CN=[N+]=C1Cl
barrier: 17.8 ± 2.2 kcal/mol
reaction energy: 12.2 ± 2.2 kcal/mol

* * *

reactant: O/N=C(/CCl)CBr
product: Br.C=C(CCl)N=O
barrier: 47.4 ± 0.5 kcal/mol
reaction energy: 34.2 ± 0.5 kcal/mol

reactant: O/N=C(/CCl)CBr
product: CBr.[O-][N+]#CCCl
barrier: 81.0 ± 0.5 kcal/mol
reaction energy: 36.9 ± 0.5 kcal/mol

reactant: O/N=C(/CCl)CBr
product: O=NC(CCl)CBr
barrier: 81.9 ± 0.5 kcal/mol
reaction energy: 17.6 ± 0.5 kcal/mol

* * *

reactant: COC[C@@H](N)[C@H](C)O
product: C=CC(N)COC.O
barrier: 70.7 ± 0.6 kcal/mol
reaction energy: 15.7 ± 0.6 kcal/mol

reactant: COC[C@@H](N)[C@H](C)O
product: CO[CH-][C@@H]([NH3+])[C@H](C)O
barrier: 74.5 ± 0.6 kcal/mol
reaction energy: 63.2 ± 0.6 kcal/mol

reactant: COC[C@@H](N)[C@H](C)O
product: CO[C@@H](N)C[C@H](C)O
barrier: 95.8 ± 0.6 kcal/mol
reaction energy: -6.4 ± 0.6 kcal/mol

* * *

reactant: CC/C(=N/O)c1ccc(C#N)cc1
product: CC/C(N=O)=C1\C=CC(C#N)=CC1
barrier: 51.0 ± 0.9 kcal/mol
reaction energy: 41.4 ± 2.2 kcal/mol